Calculated reactions (gas phase, no zero-point energy; closed-shell steps only)

Reactions of N=C=C1NO1
- N=C([O-])C#[NH+]: barrier 0.50 ± 0.09 eV

* * *

Reactions of COCC(=N)CF
- C=C(N)CF.C=O: barrier 2.50 ± 0.02 eV
- COC/C(N)=C\F: barrier 2.89 ± 0.02 eV
- COC.N#CCF: barrier 4.12 ± 0.02 eV
- COC(=N)CCF: barrier 4.94 ± 0.02 eV
- FCC1=NCOC1.[H][H]: barrier 4.96 ± 0.02 eV

* * *

Reactions of C=C[C@@H]1C(=C=O)[C@]2(F)C[C@H]1C2
- F[C@]12C#COC/C=C\[C@H](C1)C2: barrier 2.61 ± 0.04 eV
- C=CC(C=C)C(=C=O)C(=C)F: barrier 2.65 ± 0.09 eV
- C/C=C\C(=C=O)C1(F)C=CC1: barrier 2.76 ± 0.03 eV
- C=CC1=C[C@]2(F)C[C@H]1C2.[C-]#[O+]: barrier 3.02 ± 0.03 eV
- C=C[C@H](C=C=O)[C@H]1C=C(F)C1: barrier 3.55 ± 0.09 eV
- C=CC1=C([C]O)[C@]2(F)C[C@H]1C2: barrier 3.82 ± 0.04 eV

* * *

Reactions of CC(=C=S)C1CCO1
- CC1=CCCOC1=S: barrier 1.50 ± 0.03 eV
- C=C.CC(=C=S)C=O: barrier 2.58 ± 0.02 eV
- C=O.CC1=CCC1=S: barrier 3.06 ± 0.02 eV

* * *

Reactions of C1=CC2CC(=N2)NO1
- N=C1C[C@@H]2[C@H](C=O)N12: barrier 0.06 ± 0.02 eV
- C=C1N=CC=CON1: barrier 0.91 ± 0.02 eV

* * *

Reactions of C[C@@H](N)[C@](N)(Cl)OCN
- C=[NH2+].CC(N)C(N)=O.[Cl-]: barrier 0.34 ± 0.03 eV
- CC(N)C(=N)Cl.NCO: barrier 2.50 ± 0.03 eV
- C=CC(N)(Cl)OCN.N: barrier 3.40 ± 0.03 eV

* * *

Reactions of C=NS/C=C(/Cl)OC
- C#N.COC(Cl)C=S: barrier 1.69 ± 0.02 eV
- C=NC(Cl)(C=S)OC: barrier 2.00 ± 0.09 eV
- C=NC.O=C(Cl)C=S: barrier 2.70 ± 0.02 eV

* * *

Reactions of CCN/C(F)=C(\C)Br
- C=C.CC(Br)C(=N)F: barrier 2.26 ± 0.03 eV
- CCN=C=C(C)Br.F: barrier 2.42 ± 0.02 eV
- CC/N=C(\F)C(C)Br: barrier 2.50 ± 0.02 eV
- C=C(Br)/C(F)=N/CC.[H][H]: barrier 2.73 ± 0.02 eV
- Br.C=C=C(F)NCC: barrier 3.23 ± 0.03 eV
- CCN/C(C)=C(\F)Br: barrier 3.64 ± 0.03 eV